Easiest reactions found, calculated (electronic energies, gas phase; products apart; closed-shell steps only; machine-learned potential)

reaction, barrier, reaction energy (kJ/mol)
CC1(Br)OCCOC1=N -> Br.C=C1OCCOC1=N | 151 ± 3 | 92 ± 3
CC1(Br)OCCOC1=N -> CC(Br)(C#N)OCCO | 261 ± 3 | 31 ± 3
CC1(Br)OCCOC1=N -> CC(=O)C(=N)OCCBr | 282 ± 3 | -18 ± 3
CC1(Br)OCCOC1=N -> C=COC(C)(Br)C(N)=O | 290 ± 3 | -20 ± 3
CC1(Br)OCCOC1=N -> CC1(Br)OCCNC1=O | 344 ± 3 | -82 ± 3
CC1(Br)OCCOC1=N -> C=COC(=N)C(C)(O)Br | 353 ± 3 | 32 ± 3
CC1(Br)OCCOC1=N -> CC(Br)(C=N)OCC=O | 379 ± 3 | 61 ± 3
C=C=CN(C)NC -> C=C/C=N/C.C=N | 169 ± 3 | -93 ± 2
C=C=CN(C)NC -> C=C/C=N\C.C=N | 195 ± 3 | -77 ± 2
C=C=CN(C)NC -> C#C/C=N/C.CN | 255 ± 2 | -12 ± 2
CC(C)(O)C#CCO -> CC(C)=C=C(O)CO | 265 ± 1 | -15 ± 1
CC(C)(O)C#CCO -> C=C(C)C#CCO.O | 294 ± 1 | 49 ± 1
CC(C)(O)C#CCO -> CC(C)=C=C=CO.O | 296 ± 1 | 62 ± 2
CC(C)(O)C#CCO -> CC1(C)O/C1=C/CO | 324 ± 1 | 3 ± 1
CC(C)(O)C#CCO -> C#CCO.CC(C)=O | 327 ± 1 | 50 ± 1
CC(C)(O)C#CCO -> C.CC(=O)C#CCO | 379 ± 1 | 38 ± 1
CC(C)(O)C#CCO -> C#CC(C)(C)O.C=O | 379 ± 1 | 84 ± 1
CC(=C=N[SiH3])PO -> CC#CN[SiH3].O=P | 144 ± 2 | 187 ± 2
CC(=C=N[SiH3])PO -> CC(/C=N\[SiH3])=P\O | 152 ± 2 | -9 ± 2
CC(=C=N[SiH3])PO -> C/C(C#N)=P\O.[SiH4] | 203 ± 2 | 70 ± 2
CC(=C=N[SiH3])PO -> C/C([C]N[SiH3])=P\O | 213 ± 2 | 114 ± 2
CC(=C=N[SiH3])PO -> CC(=P)/C(O)=N\[SiH3] | 219 ± 2 | 15 ± 2